Lowest calculated barriers found (electronic energies, gas phase; relative to separate molecules; products apart, ions in contact; from a machine-learned potential, ±1.8 kJ/mol)

{"reactant": "CC=C=CC1(N)CC1", "reactions_kj_mol": [{"product": "C/C=C1/C=C(N)CC1", "barrier": 184, "reaction_energy": -184, "type": "[1,3] shift of a group"}, {"product": "C=CC(N)C=C=CC", "barrier": 246, "reaction_energy": -9}, {"product": "CC#C/C=C(\\N)CC", "barrier": 283, "reaction_energy": -76}, {"product": "C#CCC.NC1=CC1", "barrier": 324, "reaction_energy": 204}]}

{"reactant": "CNC(N)=C=N.O=C(Cl)CO", "reactions_kj_mol": [{"product": "CNC(=[NH2+])C(=N)C(=O)CO.[Cl-]", "barrier": 8, "reaction_energy": -156, "type": "substitution at carbon"}]}

{"reactant": "OCCC(O)S", "reactions_kj_mol": [{"product": "O.OCCC=S", "barrier": 173, "reaction_energy": 50, "type": "loss of water"}, {"product": "O=CCCO.S", "barrier": 206, "reaction_energy": 43, "type": "loss of hydrogen sulfide"}, {"product": "O.OC/C=C\\S", "barrier": 305, "reaction_energy": 61, "type": "loss of water"}, {"product": "C=CC(O)S.O", "barrier": 306, "reaction_energy": 54, "type": "loss of water"}, {"product": "O.OC/C=C/S", "barrier": 314, "reaction_energy": 61, "type": "loss of water"}, {"product": "O=CCC(O)S.[H][H]", "barrier": 393, "reaction_energy": 103, "type": "loss of hydrogen"}]}